Dissociation, calculated (gas phase, no zero-point energy)

barrier in kcal/mol
- C#CC(N)(Cl)/C=C(\C)N → C#C/C(N)=C\C(C)=[NH2+].[Cl-]: 9 ± 1
- N/C(O)=C\OC(O)N=S → N/C(O)=C\[O-].OC=[N+]=S: 14 ± 2
- CC1C(N)=NC=CN1OCO → CC1N=CC=[N+]=C1N.[O-]CO: 28 ± 2
- C#CC(N)(Cl)/C=C(\C)N → C#C/C(N)=C/C(C)=[NH2+].[Cl-]: 9 ± 1